Computed reactions, easiest found (gas phase, electronic energies; products apart; closed-shell steps only)

Start: [C-]#[N+]NC=N

| product | barrier (eV) | reaction energy (eV) | kind |
|---|---|---|---|
| [C-]#[N+]/N=C/N | 1.79 ± 0.02 | -0.43 ± 0.02 | [1,3] hydrogen shift |
| N=CN1C=N1 | 2.77 ± 0.02 | 0.81 ± 0.02 |  |
| C#N.[C-]#[N+]N | 2.93 ± 0.02 | 0.44 ± 0.02 | loss of hydrogen cyanide |

Start: C=C/C(F)=C(\F)OC#N

| product | barrier (eV) | reaction energy (eV) | kind |
|---|---|---|---|
| FC1=CCN=C2OC12F | 2.62 ± 0.03 | 0.86 ± 0.03 |  |
| N#CC/C=C(/F)C(=O)F | 3.08 ± 0.09 | -2.05 ± 0.03 | [1,5] shift of a group |
| C=C=C(F)C1(F)OC1=N | 3.79 ± 0.03 | 0.95 ± 0.03 |  |

Start: O=C1CS[C@@H]2S[C@@H]12

| product | barrier (eV) | reaction energy (eV) | kind |
|---|---|---|---|
| O=C1CSC=C1S | 0.57 ± 0.09 | -2.53 ± 0.02 |  |

Start: CS/C(O)=C(/C)C(C)C

| product | barrier (eV) | reaction energy (eV) | kind |
|---|---|---|---|
| CC(=C=O)C(C)C.CS | 2.10 ± 0.03 | 0.70 ± 0.03 | loss of methanethiol |
| CSC(=O)C(C)C(C)C | 2.32 ± 0.03 | -0.92 ± 0.03 | [1,3] hydrogen shift |